Calculated reactions and barriers (electronic energies, gas phase; relative to separate molecules; ±0.8 kcal/mol)

reactant: CCC1=[C:3]2[CH-][NH+:4]12.O=[C:1]=[C:2](Br)OP
product: CCC1=[C:3]([C:2](Br)(OP)[CH:1]=O)C=[N:4]1
bonds: broken C3–N4, N4–H5; formed C1–H5, C2–C3
barrier: 19 kcal/mol
reaction energy: -107 kcal/mol